Calculated reaction energies (gas phase, electronic energies; relative to separate molecules; ±0.7 kcal/mol)

Reactant: C=CO.CC#CCN=C=O
Product: CC#C/C=N\C(=O)C(C)O
Reaction energy: -16.1 kcal/mol

Reactant: C=CO.CC#CCN=C=O
Product: C=CO/C(=C/C)CN=C=O
Reaction energy: -26.2 kcal/mol